Retro-[2+1] cycloaddition: 4 computed examples (electronic energies, gas phase; products apart; machine-learned potential, ±0.5 kcal/mol)

reaction energy in kcal/mol
NC/C=C1/OC1=O | NCC=C=O.[C-]#[O+] | -21.3
O=C1CC12CC2=S | C=C1CC1=S.[C-]#[O+] | -14.3
CC(C)C1(C)[SiH2]C1=O | CC(=[SiH2])C(C)C.[C-]#[O+] | -1.0
N#C[Si]1(OCCl)CC1 | C=C.N#C/[Si-]=[O+]/CCl | 32.2